Lowest calculated barriers found (gas phase, no zero-point energy; products apart; ±3 kJ/mol)

Reactions of C=NOC(=O)C[N+](=O)[O-]
1. C#N.O=C(O)C[N+](=O)[O-]; energy change -137 kJ/mol, activation energy 145 kJ/mol
2. C=NOC(=O)/C=[N+](/[O-])O; energy change +22 kJ/mol, activation energy 248 kJ/mol
3. C=NOC(=O)O[N+](=C)[O-]; energy change +65 kJ/mol, activation energy 258 kJ/mol
4. C=NOC(=O)CON=O; energy change 0 kJ/mol, activation energy 284 kJ/mol